Retro-[4+2] cycloaddition, calculated barrier and reaction energy (gas phase, electronic energies; products apart; machine-learned potential, ±0.6 kcal/mol)

barrier, reaction energy in kcal/mol
CC1=CCOC(C)N1>>C=CC(C)=N.CC=O  41  21
CC1C=C=C(CF)OC1>>C#CC(=O)CF.C=CC  38  5
CC1C=C=C(CF)OC1>>C/C=C\C#CCF.C=O  38  6
OC1=C=CCOC1O>>C#C/C(O)=C/O.C=O  31  9
O=C1N=C=CCO1>>C=CC#N.O=C=O  11  -61
ClC1=C=CCNC1>>C#CC(=C)Cl.C=N  43  14
CC1C=C=C(CF)OC1>>C/C=C/C#CCF.C=O  37  6
O=C1N=C=CCO1>>C#CN=C=O.C=O  28  10
CC1CCC=C=C1N>>C#C/C(N)=C\C.C=C  51  23
CC1=C([SiH3])SCN(C)C1>>C=C(C)C([SiH3])=S.C=NC  43  35
CNC1CN=C=C(Cl)S1>>C=CNC.N#CC(=S)Cl  13  -13
S=C1SCC2CCC1=C2Br>>C=S.S=C=C1CCC=C1Br  25  13